Isomers, calculated energies in eV (gas phase, no zero-point energy; best shapes found; from a machine-learned potential)

CCC#CC=O  0.00
CCC1=CC1=O  0.25 ± 0.01
C/C=C1C=C\1O  1.27 ± 0.01
C/C=C1C=C/1O  1.29 ± 0.01
OC1=CC12CC2  1.93 ± 0.01

---

CCC1CON/C(=N\C#N)O1  0.00
CCC1CON=C(N=C=N)O1  0.18 ± 0.03
CC/C=C/O/N=C(\O)N=C=N  0.46 ± 0.03
C/C=C/CO/N=C(\O)N=C=N  0.47 ± 0.03

---

NC[C@@H]1CS[C@H](O)CO1  0.00
NC/C=C/SC(O)CO  0.56 ± 0.03
NCC(CS)OCC=O  0.61 ± 0.03

---

CC(=S)C(C)O  0.00
C=C(S)C(C)O  0.24 ± 0.02
C=CC(C)(O)S  0.26 ± 0.02
C[C@@H]1O[C@@]1(C)S  0.67 ± 0.02

---

C/C=C/[C@@H](C)[C@@H](N)[SiH2]OC  0.00
CC[C@H]1N[C@@H]([SiH2]OC)[C@@H]1C  0.25 ± 0.03
C/C=C/[C@@H](C)[C@@H]([NH3+])[SiH-]OC  1.83 ± 0.03

---

C=C(OC)/C(C)=N\CF  0.00
C=C(CF)/C(C)=N/OC  0.85 ± 0.03
C=C=C(C)N(CF)OC  2.21 ± 0.03

---

C[C@@H]1C[C@@](C)(Cl)NS1  0.00
C/C=C/C(C)(Cl)NS  0.72 ± 0.02
CC[C@@H]1N(S)[C@]1(C)Cl  1.34 ± 0.02

---

[O-]C1=CNC=[NH+]C1  0.00
O=C1CNC2CN12  0.03 ± 0.02
CN/C=N/C=C=O  0.15 ± 0.02
NC/C=N\C=C=O  0.46 ± 0.02
O=C=CNC1CN1  1.15 ± 0.02
[CH2-]/[NH+]=C\NC=C=O  2.17 ± 0.02

---

CC(C)(C=O)NBS  0.00
C/C(=N\BS)C(C)O  0.39 ± 0.02
C/C(=N/BS)C(C)O  0.49 ± 0.02
C[C@@]1(NBS)C[C@H]1O  0.76 ± 0.02

---

C[C@@H]1ON=C(COCO)[C@@H]1S  0.00
OCOCC1=NOCCC1S  0.27 ± 0.03
CCC(=S)/C(COCO)=N/O  0.48 ± 0.03
CC/C(S)=C(/COCO)N=O  1.03 ± 0.03